Calculated barriers (gas phase, electronic energies; relative to separate molecules; machine-learned potential, ±4 kJ/mol)

C=[PH:3].O=C(Cc1ccccc1)[CH:2]=[CH2:1]>>C=[P:3][CH2:1][CH2:2]C(=O)Cc1ccccc1
broken P3–H4; formed C1–P3, C2–H4
Ea = 88 kJ/mol

C=CC(=O)C[c:1]1cccc[cH:2]1.C=[PH:3]>>C=CC(=O)C[C:1]1([P:3]=C)C=CC=C[CH2:2]1
broken P3–H4; formed C1–P3, C2–H4
Ea = 215 kJ/mol